Calculated reaction energies (gas phase, electronic energies; from a machine-learned potential, ±0.5 kcal/mol)

NNC(O)=C=C=C=O
* NNC(=O)C1=CC1=O, reaction energy -27 kcal/mol
* NNC(=O)C=C=C=O, reaction energy -36 kcal/mol
* N/N=C(/O)C#CC=O, reaction energy -23 kcal/mol

CC(C#CN)C=S
* Cc1csc(N)c1, reaction energy -54 kcal/mol
* C[C@@H]1C(=C=N)[C@H]1S, reaction energy 4 kcal/mol
* CC1=C=C(N)SC1, reaction energy -6 kcal/mol
* CC=C=C(N)C=S, reaction energy -12 kcal/mol
* C/C(C#CN)=C\S, reaction energy -4 kcal/mol
* CC(C=S)C=C=N, reaction energy -12 kcal/mol